Calculated reaction energies (gas phase, no zero-point energy; reactants and products apart; closed-shell steps only)

From CSCSSCC#N
1. CSCS.N#CC=S; energy change 1.48 ± 0.02 eV
2. CSC1SSCC1=N; energy change -0.01 ± 0.03 eV
From COc1ccc(NC(C)=O)cc1
1. COc1ccc(/N=C(\C)O)cc1; energy change 0.45 ± 0.04 eV  ([1,3] hydrogen shift)
2. COC1=CC/C(=N/C(C)=O)C=C1; energy change 1.37 ± 0.04 eV  (hydrogen shift)
3. C.COc1ccc(N=C=O)cc1; energy change 0.61 ± 0.04 eV  (loss of methane)
From CSSCB(O)O
1. C=S.CSB(O)O; energy change 1.03 ± 0.02 eV
2. CS.OB(O)C=S; energy change 1.42 ± 0.02 eV  (loss of methanethiol)
3. CSSC.O=BO; energy change 1.21 ± 0.02 eV
4. C=S.OB(O)CS; energy change 1.42 ± 0.02 eV
5. COB(O)CSS; energy change 0.73 ± 0.02 eV
From C[C@]12C[C@H](C=N1)C2=O
1. CC1=NC=CC1.[C-]#[O+]; energy change -0.80 ± 0.02 eV  (retro-[4+1] cycloaddition)
2. CC1=NC=CCC1=O; energy change -1.00 ± 0.02 eV
From C=CCCSSCCCl
1. C=CCCSSC=C.Cl; energy change 0.82 ± 0.03 eV  (loss of hydrogen chloride)
2. C=CCCS.S=CCCl; energy change 1.34 ± 0.03 eV
3. C=CCC=S.SCCCl; energy change 1.25 ± 0.03 eV
From CC1(Cl)N=CC(=O)O1
1. CC1=NC(Cl)C(=O)O1; energy change -0.13 ± 0.02 eV  ([1,3] shift of a group)
2. C=C1N=CC(=O)O1.Cl; energy change 0.70 ± 0.02 eV  (loss of hydrogen chloride)
3. C=C(Cl)/N=C\C(=O)O; energy change 0.94 ± 0.02 eV
4. CN(C=C=O)C(=O)Cl; energy change 0.95 ± 0.02 eV
From C=CCC(O)/C(C)=N/C
1. C/N=C(\C)C=O.C=CC; energy change 0.68 ± 0.03 eV  (loss of propene)
2. C=CCN(C)/C(C)=C/O; energy change 0.69 ± 0.03 eV  ([3,3] sigmatropic shift)
3. C=C1[C@H](O)C[C@@H](C)N1C; energy change -0.50 ± 0.03 eV
4. CC1=C(O)CC(C)N1C; energy change -0.40 ± 0.03 eV
5. C=C/C=C/C(C)=N/C.O; energy change 0.42 ± 0.03 eV  (loss of water)
6. C/N=C(\C)C1CCCO1; energy change -0.23 ± 0.03 eV
From C=C(C)CSSCNC(C)=O
1. C=C(C)CSSCNC(=C)O; energy change 1.08 ± 0.03 eV  ([1,3] hydrogen shift)
2. C=C(C)C=S.CC(=O)NCS; energy change 1.01 ± 0.03 eV
3. CC(=O)N1CSSCC(C)C1; energy change -0.42 ± 0.03 eV
4. C=C(C)CSSCN.C=C=O; energy change 1.86 ± 0.03 eV  (loss of ketene)
5. CC(=O)NCSSCC1CC1; energy change 0.40 ± 0.03 eV
6. C.C=C(C)CSSCN=C=O; energy change 0.79 ± 0.03 eV  (loss of methane)
From CCN1O[C@H](C)[C@H]1C
1. C/C=N\CC.CC=O; energy change -1.02 ± 0.02 eV  (retro-[2+2] cycloaddition)
2. C=CC(C)ONCC; energy change 0.11 ± 0.02 eV
From C=C(Cl)C(F)=S.F/C=C1\C=CS1
1. F/C=C1/S[C@H]2CC(Cl)=C(F)S[C@@H]12; energy change -1.73 ± 0.04 eV  ([4+2] cycloaddition)
2. FC1=C(Cl)C[C@]2(C=CS2)[C@H](F)S1; energy change -1.79 ± 0.04 eV  ([4+2] cycloaddition)
3. F/C([S-])=C(\Cl)CC(F)C1=CC=[S+]1; energy change 0.41 ± 0.10 eV  (addition)
4. C=C(Cl)[C@]1(F)S[C@@H](F)C2=C[C@@H]1S2; energy change 0.10 ± 0.04 eV  ([4+2] cycloaddition)
From CP1CC(=S)OCN1
1. CP1CC(=O)SCN1; energy change -0.49 ± 0.02 eV  ([1,3] shift of a group)
2. C=PNCOC(=C)S; energy change 1.45 ± 0.03 eV
3. C=C(S)OC/N=P/C; energy change 1.64 ± 0.02 eV
4. CP(C=C=S)NCO; energy change 0.83 ± 0.03 eV
5. C/P=N\COC(C)=S; energy change 0.91 ± 0.02 eV
From C[C@@H](NN)[C@@H](C)N(C)C=N
1. CN[C@H](C)[C@@H](C)NNC=N; energy change -0.07 ± 0.03 eV
2. C#N.CN[C@H](C)[C@@H](C)NN; energy change 0.78 ± 0.03 eV  (loss of hydrogen cyanide)
3. C/N=C/N.C=CC(C)NN; energy change 0.84 ± 0.03 eV
4. C/C=C(\C)NN.C/N=C\N; energy change 0.66 ± 0.03 eV